Calculated reactions, lowest barriers found (gas phase, electronic energies; reactants and products apart; from a machine-learned potential, ±0.6 kcal/mol)

reaction, barrier, reaction energy (kcal/mol)
C=C(C)C1CO1.C=P(C)(C)C -> C=C(C)C(O)CCP(=C)(C)C | 20 | -39
C=C(C)C1CO1.C=P(C)(C)C -> CC1=CCOP(C)(C)(C)CC1 | 23 | -46
C=C(C)C1CO1.C=P(C)(C)C -> C=C(C)C1COP(C)(C)(C)C1 | 37 | -56
C=CC.O=[N+]([O-])O -> CC(C)O[N+](=O)[O-] | 26 | -21
C=CC.O=[N+]([O-])O -> CC1CON(O)O1 | 28 | -10
C=CC.O=[N+]([O-])O -> CCCO[N+](=O)[O-] | 33 | -17
C=CC.O=[N+]([O-])O -> CC(O)C[N+](=O)[O-] | 51 | -46
C/C=C\S.O=[N+]([O-])O -> C[C@H]1ON(O)O[C@H]1S | 31 | -8
C/C=C\S.O=[N+]([O-])O -> C/C=C\[SH]=O.O=NO | 59 | 0
C=C(C)S.O=[N+]([O-])O -> CC(C)(S)O[N+](=O)[O-] | 20 | -16
C=C(C)S.O=[N+]([O-])O -> CC1(S)CON(O)O1 | 31 | -9
C=C(C)S.O=[N+]([O-])O -> C=C(C)S[N+](=O)[O-].O | 39 | -22